Computed reactions and their energies (gas phase, no zero-point energy; products apart; closed-shell steps only; from a machine-learned potential, ±0.02 eV)

reactant: CNN(C)C(C)N
product: [CH2-]N([NH2+]C)C(C)N
reaction energy: +2.83 eV

reactant: CNN(C)C(C)N
product: C=N.CNC(C)N
reaction energy: -0.04 eV

reactant: CNN(C)C(C)N
product: C.CC(=[NH2+])N(C)[NH-]
reaction energy: +0.89 eV

reactant: CNN(C)C(C)N
product: C=NC(C)N.CN
reaction energy: -0.17 eV

reactant: CNN(C)C(C)N
product: C=CN(C)NC.N
reaction energy: +0.71 eV

---

reactant: C/N=C1\C=C(C)CC(C)(N)N1
product: C/N=C(N)\C=C(\C)CC(C)=N
reaction energy: +0.61 eV

---

reactant: NC1OC(=O)CCS1
product: N=CSCCC(=O)O
reaction energy: -0.06 eV

reactant: NC1OC(=O)CCS1
product: NC(=O)CCSC=O
reaction energy: -0.36 eV

reactant: NC1OC(=O)CCS1
product: N=COC(=O)CCS
reaction energy: +0.37 eV

reactant: NC1OC(=O)CCS1
product: NC(=O)SCCC=O
reaction energy: -0.11 eV

---

reactant: CO[C@@H]1N=C2NO[C@@]1(C#N)S2
product: CO/C=N/C(=N)SC(=O)C#N
reaction energy: -4.55 eV